[1,3] hydrogen shift, calculated barrier and reaction energy (gas phase, electronic energies; closed-shell steps only; ±0.6 kcal/mol)

(barrier, reaction energy; kcal/mol)
CNC(O)=C=C1CC1 → C/N=C(\O)C=C1CC1: 36.4, -27.6
CCC1NC1=S → CCC1N=C1S: 55.4, 3.5
CC1=NN[C@H](C)[C@H]1C → C=C1NN[C@H](C)[C@H]1C: 75.8, 13.6
NC1OC=NC1=O → Nc1ocnc1O: 78.9, 5.7
C/N=C(CO)\N=N\C(C)(O)S → C/N=C(CO)\N=[NH+]\C(C)(O)[S-]: 31.1, 19.7
CC1=NCN=C(N)O1 → CC1=NCNC(=N)O1: 50.1, 3.5
COC1=C(C(=O)PF)[SiH2]NN1 → C[OH+]C1=NN[SiH2]/C1=C(\[O-])PF: 61.3, 50.7
N=C1CCOC1O → NC1=C(O)OCC1: 81.5, 3.1
CN/C(C)=C(\Cl)C1(N)CC1 → CN/C(C)=C(\Cl)C1([NH3+])[CH-]C1: 76.0, 68.2
CCC(=S)C(Cl)CC → CC/C(S)=C(\Cl)CC: 52.6, 0.9